Calculated reactions (gas phase, electronic energies; from a machine-learned potential)

From C#CC(Cl)(CN)CBr

| product | barrier (kcal/mol) |
|---|---|
| C=C=C(Cl)CBr.C=N | 50 ± 1 |
| C#C/C(=C\N)CBr.Cl | 53 ± 1 |
| C#C/C(=C/N)CBr.Cl | 53 ± 1 |
| C#C/C(=C/Br)CN.Cl | 58 ± 1 |
| C#C/C(=C\Br)CN.Cl | 58 ± 1 |
| NCC=C=C(Cl)CBr | 64 ± 1 |
| NCC1(Cl)C/C1=C\Br | 72 ± 2 |
| ClC1(CBr)C=CNC1 | 82 ± 1 |
| C#CC(Cl)CBr.C=N | 103 ± 1 |

From C/N=C(\C)C(C)(O)C(=O)Cl

| product | barrier (kcal/mol) |
|---|---|
| CN[C@@]1(C)O[C@]1(C)C(=O)Cl | 38 ± 1 |
| C/N=C(\C)C(C)=O.Cl.[C-]#[O+] | 39 ± 1 |
| C=N[C@@]1(C)[C@](C)(O)[C@]1(O)Cl | 73 ± 1 |
| C=C(C(=O)Cl)/C(C)=N/C.O | 74 ± 1 |
| C/C=N\C.CC(=O)C(=O)Cl | 97 ± 1 |

From C=C/C(O)=C(\O)C#N

| product | barrier (kcal/mol) |
|---|---|
| C/C=C(/O)C(=O)C#N | 30 ± 1 |
| C=CC(=O)C(O)=C=N | 46 ± 1 |
| N#CC1(O)CC=C1O | 53 ± 1 |